Isomers, calculated energies in eV (gas phase, electronic energies; best shapes found; ±0.02 eV)

| isomer | energy |
|---|---|
| CCC(C)C(=S)S | 0.00 |
| CC[C@H]1S[C@]1(C)S | 0.24 |
| CCC(C)=C(S)S | 0.30 |